Computed reactions, easiest found (electronic energies, gas phase; relative to separate molecules; products apart, ions in contact; closed-shell steps only; machine-learned potential)

OC1NNS1

| product | barrier (kJ/mol) | reaction energy (kJ/mol) | kind |
|---|---|---|---|
| O/C=[NH+]\N[S-] | 109 ± 2 | 43 ± 2 | ring opening |
| O/C=[NH+]/N[S-] | 112 ± 1 | 84 ± 1 | ring opening |
| O=CNNS | 114 ± 1 | -102 ± 1 |  |
| N=[NH+]C(O)[S-] | 120 ± 8 | 13 ± 2 | ring opening |
| N=S1NC1O | 174 ± 8 | 2 ± 2 | [1,2] shift of a group |
| N=N.OC=S | 200 ± 2 | -15 ± 1 | retro-[2+2] cycloaddition |
| C1=NNS1.O | 228 ± 1 | 13 ± 2 | loss of water |

* * *

CO[C@H]1[C@@H]2C[C@@]21N

| product | barrier (kJ/mol) | reaction energy (kJ/mol) | kind |
|---|---|---|---|
| C=C(N)/C=C\OC | 173 ± 2 | -141 ± 2 |  |
| C[C@@H]1C[C@]1(N)C=O | 317 ± 9 | -180 ± 2 |  |
| CO[C@@H]1C(=N)[C@H]1C | 376 ± 2 | -34 ± 2 |  |

* * *

CN/C=N/N.OC(S)=C=S

| product | barrier (kJ/mol) | reaction energy (kJ/mol) | kind |
|---|---|---|---|
| CN/C=[NH+]/N.OC([S-])=C=S | -23 ± 3 | -46 ± 3 | hydrogen transfer between molecules |

* * *

COC1(C(=O)C(=S)SC)CO1

| product | barrier (kJ/mol) | reaction energy (kJ/mol) | kind |
|---|---|---|---|
| CO[C@]12CO[C@](SC)(S1)C2=O | 157 ± 4 | -27 ± 4 |  |
| CO[C@]1([C@@]2(SC)SC2=O)CO1 | 247 ± 3 | 31 ± 3 |  |
| COC(C=O)C(=O)C(=S)SC | 249 ± 3 | -72 ± 3 |  |
| COC(=O)CC(=O)C(=S)SC | 254 ± 9 | -185 ± 3 |  |

* * *

N[C@]12N[C@H]1N=C2Cl

| product | barrier (kJ/mol) | reaction energy (kJ/mol) | kind |
|---|---|---|---|
| Nc1[nH]cnc1Cl | 98 ± 9 | -288 ± 2 | ring opening |
| N=C(N)/C=N\[C]Cl | 140 ± 2 | -67 ± 2 |  |
| N=C1NC1/N=C/Cl | 156 ± 2 | -59 ± 2 |  |

* * *

COCCNC(=N)S

| product | barrier (kJ/mol) | reaction energy (kJ/mol) | kind |
|---|---|---|---|
| COCCNC(N)=S | 113 ± 2 | -54 ± 2 | [1,3] hydrogen shift |
| COCC[NH2+]C(=N)[S-] | 169 ± 2 | 64 ± 2 | [1,3] hydrogen shift |
| COCCN=C=N.S | 228 ± 2 | 92 ± 2 | loss of hydrogen sulfide |
| C=COC.N=C(N)S | 357 ± 2 | 69 ± 2 |  |

* * *

CBCN(N)[SiH2]NCC

| product | barrier (kJ/mol) | reaction energy (kJ/mol) | kind |
|---|---|---|---|
| C/[BH-]=C/N([NH3+])[SiH2]NCC | 195 ± 3 | 141 ± 3 | [1,3] hydrogen shift |
| C=C.CBCN(N)[SiH2]N | 329 ± 3 | 74 ± 3 | loss of ethylene |

* * *

CCC[C@]1(O)SCN[C@@H]1CO

| product | barrier (kJ/mol) | reaction energy (kJ/mol) | kind |
|---|---|---|---|
| CCCC(=O)C(CO)NCS | 184 ± 3 | 42 ± 3 |  |
| C=N[C@H](CO)[C@@](O)(S)CCC | 211 ± 3 | 91 ± 3 |  |
| CC/C=C1/SCNC1CO.O | 270 ± 3 | 55 ± 3 | loss of water |
| CCC[C@]1(O)SC[NH2+][C@@H]1[CH-]O | 342 ± 3 | 307 ± 3 | [1,3] hydrogen shift |
| CCC.O=C1SCNC1CO | 371 ± 3 | 20 ± 3 |  |
| CCCC(=O)SCNCCO | 432 ± 3 | 18 ± 3 |  |

* * *

OC1CCS/C1=N\CS

| product | barrier (kJ/mol) | reaction energy (kJ/mol) | kind |
|---|---|---|---|
| OC1CCS/C1=[NH+]\C[S-] | 149 ± 3 | 105 ± 3 | [1,3] hydrogen shift |
| SCN[C@]12O[C@H]1CCS2 | 173 ± 3 | 90 ± 3 |  |
| O=CCCS[C]NCS | 196 ± 3 | 179 ± 3 |  |
| O=CCCS.[C-]#[N+]CS | 290 ± 3 | 183 ± 3 |  |
| O.SC/N=C1/C=CCS1 | 311 ± 3 | 44 ± 3 | loss of water |
| OC1=C(NCS)SCC1 | 332 ± 3 | 51 ± 3 | [1,3] hydrogen shift |
| C=CC(O)C(=S)NCS | 348 ± 3 | 48 ± 3 |  |
| CCS/C(C=O)=N\CS | 407 ± 3 | 69 ± 3 |  |

* * *

CC1CCNSCC1

| product | barrier (kJ/mol) | reaction energy (kJ/mol) | kind |
|---|---|---|---|
| C=CC(C)CC[NH2+][S-] | 204 ± 2 | 117 ± 2 |  |
| CC(CC=S)CCN | 239 ± 2 | 31 ± 2 |  |
| CC1CC[NH+]([S-])CC1 | 295 ± 3 | 31 ± 2 | [1,2] shift of a group |
| C=NSCCC(C)C | 426 ± 3 | 47 ± 2 |  |

* * *

CBN1CCC1NC

| product | barrier (kJ/mol) | reaction energy (kJ/mol) | kind |
|---|---|---|---|
| C=CNC.C=NBC | 295 ± 9 | 96 ± 2 | retro-[2+2] cycloaddition |

* * *

CS/N=C\O.FC1NNSS1

| product | barrier (kJ/mol) | reaction energy (kJ/mol) | kind |
|---|---|---|---|
| CSN[C@H](O)N1N[C@@H](F)SS1 | 156 ± 3 | -25 ± 3 | addition |